Loss of methane: 6 computed examples (gas phase, no zero-point energy; reactants and products apart; closed-shell steps only; machine-learned potential)

barrier, reaction energy in kJ/mol
CC(=N)C1=C(N)CCCC1C → C.CC1CCCC(N)=C1C#N: 416 ± 3, 10 ± 3
C[C@@H](CS)C(C)(C)[C@H](N)Cl → C.C[C@H]1[C@H](S)[C@@]1(C)[C@H](N)Cl: 428 ± 9, 88 ± 3
CC#CC1=NN1.CSC(C)(O)Cl → C.CC#CC1=NN1.CSC(=O)Cl: 288 ± 4, 1 ± 4
C=CN(C)C(C)N → C.C=CN(C)C=N: 350 ± 2, 34 ± 2
CN1CCC(C)(O)C1 → C.CN1CCC(=O)C1: 372 ± 3, 40 ± 2
CC[C@@H](C)[C@@](C)(O)CN → C.CCC(C)C(=O)CN: 370 ± 3, 28 ± 3